Calculated reactions and barriers (gas phase, no zero-point energy; from a machine-learned potential, ±0.02 eV)

C1NC[C:2](=[S:1])C1[SH:3]>>C1NC[C@:2]2([SH:1])[C@H]1[S:3]2
broken S3–H4; formed S1–H4, C2–S3
energy change -0.04 eV, activation energy 1.41 eV

S[CH:2]1CNCC1=[S:1]>>S[C:2]1=C([SH:1])CNC1
broken C2–H3; formed S1–H3
energy change 0.06 eV, activation energy 2.90 eV

SC1C[NH:3]C[C:2]1=[S:1]>>S[C@H]1C[N:3]2C[C@@:2]12[SH:1]
broken N3–H4; formed S1–H4, C2–N3
energy change 1.40 eV, activation energy 3.01 eV